Isomers by computed energy, eV (gas phase, no zero-point energy; best shapes found; from a machine-learned potential, ±0.02 eV)

N=CC1CC1=N  0.00
N=C/C=C1\CN1  0.16
C1=CC2(CN2)N1  0.76

C[C@H]1C(=O)C[C@@H]1F  0.00
C/C=C1/CC(F)O1  0.47
CC=C=CC(O)F  0.74
CCC1=[O+][C-](F)C1  2.72